Isomers by computed energy, kcal/mol (gas phase, electronic energies; best shapes found; from a machine-learned potential, ±0.7 kcal/mol)

NCCCc1ccncc1  0.0
N[C@@H]1CCC2=CCN=C[C@H]21  17.3
C1=C[C@@H]2CCCN[C@H]2C=N1  19.8
C1=CC2(CC=N1)CCCN2  22.4
C1=NC2CC(=C1)CCCN2  29.7

COBN(C=S)C(=O)NN  0.0
COBN1CSNNC1=O  4.0
COBN1CSNN=C1O  14.5
COBN1C[NH+]([S-])NC1=O  16.6
COBNCSNN=C=O  22.4

C[Si](C)(C)CC(N)CC(=O)O  0.0
C[Si](C)(C)C(CN)CC(=O)O  2.8
C[Si](C)(C)C1CNC(O)(O)C1  9.7
C[Si](C)(C)C(C=C(O)O)CN  23.1

COC1(Cl)CCC(N)=N1  0.0
C=C(N)N(Cl)C(=C)OC  65.4
C=C([NH-])/[N+](Cl)=C(\C)OC  97.7

CC(=O)OC(CN)CC=O  0.0
C[C@@]1(O)NC[C@@H](CC=O)O1  6.2
CC(=O)OC(/C=C/O)CN  7.7
C[C@@]1(O)OC=C[C@H](CN)O1  12.6
C=C(O)OC(CN)CC=O  24.5

C/C=C(/[SiH3])C(C)NC(C)=O  0.0
C/C=C(\[SiH3])C(C)NC(C)=O  0.5
CC[C@@]1([SiH3])OC(C)=N[C@H]1C  3.1
C=C1N[C@@H](C)[C@@]([SiH3])(CC)O1  17.9
C=C=N[C@@H](C)[C@@](O)([SiH3])CC  37.3
CC[C@@]1([SiH2-])OC(C)=[NH+][C@H]1C  51.5

CC(=O)C(CN)Cc1cccs1  0.0
NCC(CC=O)Cc1cccs1  6.6
NC[C@@H](Cc1cccs1)[C@@H]1CO1  28.6
NC[C@@H](C=C=C/C=C\S)[C@@H]1CO1  78.9

CC1=NC(BO)=C(C)C(C)S1  0.0
C=C1N=C(BO)[C@@H](C)[C@@H](C)S1  12.1
CC1=N[C@@]2(BO)C[C@H]2[C@@H](C)S1  16.0
C=CC(C)/C(BO)=N\C(C)=S  28.1
C=C/N=C(/BO)C(C)C(C)=S  33.5
C=C1[N-]C(BO)=C(C)C(C)[SH+]1  56.9

NO[C@@H]1C[C@@H](N)CN1  0.0
CNC(CC=N)ON  16.2
NO[C@@H]1[CH-][C@@H](N)C[NH2+]1  68.2

CC1=CC2(CCC1)CP2  0.0
CC1=CC(CP)=CCC1  1.8
CC1=CCCC(CP)=C1  1.8
CC1=C[C@@]2(CP)C[C@H]2C1  14.5
C[C@@]12C=CC[C@]1(CP)C2  15.2